Calculated reactions, lowest barriers found (gas phase, no zero-point energy; relative to separate molecules; machine-learned potential, ±0.8 kcal/mol)

From CC(=S)OCl.CNC1=NCS1
1. CN(C1=NCS1)C(C)(S)OCl; activation energy 29.4 kcal/mol, ΔE = -7.3 kcal/mol  (addition)